Calculated start, saddle point and product (gas phase, electronic energies; from a machine-learned potential, ±0.5 kcal/mol)

C=NC.O=P([O-])(O)O → CNCOP(=O)([O-])O (addition)

Start (Å)
C 0.37 1.74 -0.80
N -0.75 1.58 -0.23
C -1.68 0.67 -0.88
H 1.13 2.35 -0.33
H 0.62 1.26 -1.75
H -2.68 1.11 -0.88
H -1.70 -0.26 -0.31
H -1.38 0.43 -1.90
O 1.85 -0.41 -0.19
P 1.30 -1.21 0.94
O 2.10 -2.12 1.79
O 0.51 -0.20 1.94
O 0.06 -2.09 0.32
H 0.12 0.52 1.43
H -0.02 -2.85 0.89

Saddle point (Å), 14.8 kcal/mol above the start
C 0.73 1.20 -0.62
N -0.50 1.43 -0.15
C -1.54 0.84 -0.96
H 1.53 1.72 -0.09
H 0.88 1.13 -1.70
H -2.50 1.30 -0.73
H -1.64 -0.24 -0.79
H -1.34 0.98 -2.04
O 1.30 -0.41 -0.30
P 0.93 -1.06 1.05
O 2.03 -1.59 1.87
O -0.03 -0.07 1.77
O -0.01 -2.32 0.63
H -0.36 0.70 1.05
H 0.38 -3.09 1.06

Product (Å), -9.1 kcal/mol from the start
C 0.81 0.97 -0.43
N -0.53 1.46 -0.27
C -1.47 0.78 -1.16
H 1.45 1.51 0.27
H 1.14 1.18 -1.45
H -2.47 1.19 -1.00
H -1.51 -0.30 -1.00
H -1.19 0.97 -2.19
O 0.97 -0.43 -0.26
P 0.85 -1.04 1.25
O 2.16 -1.58 1.67
O 0.08 -0.06 2.06
O -0.12 -2.31 0.94
H -0.77 1.24 0.69
H 0.47 -3.08 0.94

Changing bonds at start, saddle and product (Å; atoms numbered as listed): O12–H14 0.96, 1.11, 2.07; C1–O9 2.68, 1.73, 1.42; N2–H14 2.15, 1.40, 1.02


C=NCC(C)=O.[F-] → C=NCC(=C)[O-].F (hydrogen transfer between molecules)

Start (Å)
C -1.39 -1.20 0.56
N -0.15 -1.36 0.82
C 0.59 -0.10 1.03
C 1.37 0.30 -0.20
C 0.57 0.47 -1.46
O 2.57 0.54 -0.14
H -1.97 -2.11 0.39
H -1.85 -0.20 0.47
H -0.11 0.73 1.20
H 1.29 -0.24 1.84
H 0.26 -0.52 -1.81
H -0.34 1.03 -1.19
H 1.17 0.96 -2.22
F -1.72 1.59 0.12

Saddle point (Å), 6.8 kcal/mol above the start
C -1.46 -1.00 0.67
N -0.25 -1.32 0.86
C 0.66 -0.21 1.10
C 1.32 0.42 -0.15
C 0.66 0.24 -1.41
O 2.29 1.15 0.08
H -2.18 -1.79 0.45
H -1.82 0.03 0.67
H 0.15 0.62 1.60
H 1.47 -0.54 1.75
H 0.26 -0.76 -1.56
H -0.50 0.95 -1.28
H 1.25 0.62 -2.24
F -1.55 1.48 -1.15

Product (Å), 5.0 kcal/mol from the start
C -1.45 -1.06 0.70
N -0.23 -1.36 0.85
C 0.67 -0.24 1.09
C 1.32 0.41 -0.15
C 0.75 0.16 -1.40
O 2.25 1.21 0.12
H -2.16 -1.84 0.48
H -1.82 -0.03 0.75
H 0.16 0.57 1.62
H 1.50 -0.58 1.72
H 0.18 -0.75 -1.54
H -0.64 1.17 -1.29
H 1.28 0.54 -2.27
F -1.49 1.68 -1.26

Changing bonds at start, saddle and product (Å; atoms numbered as listed): C5–H12 1.10, 1.37, 1.73; H12–F14 1.99, 1.19, 0.99


C=C1CC/C1=N\N → C=C([C]N=N)CC

Start (Å)
C 0.16 1.67 1.74
C -0.07 0.97 0.63
C -0.77 1.24 -0.69
C -0.43 -0.21 -1.15
C 0.26 -0.40 0.20
N 0.89 -1.34 0.77
N 1.07 -2.48 0.02
H -0.19 2.69 1.84
H 0.70 1.23 2.56
H -0.31 2.02 -1.30
H -1.84 1.45 -0.61
H 0.24 -0.29 -2.01
H -1.30 -0.85 -1.31
H 0.33 -2.65 -0.65
H 1.19 -3.27 0.63

Saddle point (Å), 70.8 kcal/mol above the start
C -0.25 1.68 1.83
C -0.12 0.84 0.79
C -0.49 0.96 -0.67
C -0.58 -0.53 -1.09
C 0.34 -0.51 0.73
N 1.20 -1.39 0.80
N 1.41 -2.14 -0.27
H -0.67 2.66 1.68
H 0.06 1.39 2.82
H 0.32 1.45 -1.20
H -1.41 1.52 -0.85
H -0.45 -0.63 -2.17
H -1.54 -0.95 -0.82
H 0.36 -1.51 -0.91
H 1.74 -3.06 -0.01

Product (Å), 15.7 kcal/mol from the start
C -0.81 1.07 1.86
C -0.16 0.43 0.87
C -0.18 0.88 -0.56
C -0.86 -0.14 -1.47
C 0.60 -0.76 1.18
N 1.37 -1.47 0.61
N 2.04 -2.40 0.09
H -1.37 1.97 1.65
H -0.78 0.69 2.87
H 0.85 1.03 -0.90
H -0.69 1.84 -0.62
H -0.86 0.21 -2.51
H -1.90 -0.29 -1.17
H -0.36 -1.10 -1.44
H 3.03 -2.19 0.20

Changing bonds at start, saddle and product (Å; atoms numbered as listed): C4–C5 1.52, 2.04, 3.10; N7–H14 1.01, 1.39, 3.12; C4–H14 2.61, 1.36, 1.09